Reactions found by calculation (electronic energies, gas phase; reactants and products apart; closed-shell steps only)

CC(CN)([NH:1]N)[S:2][CH2:3]Cl → CC(CN)([NH+:1](N)[CH2:3]Cl)[S-:2] ([1,3] shift of a group): broken S2-C3; formed N1-C3; barrier 63.0 ± 0.6 kcal/mol; ΔE +16.6 ± 0.6 kcal/mol

NC[C:2](SCCl)([CH3:1])[NH:3]N → NC[C:2](SCCl)=[CH2:1].N[NH2:3] (fragmentation): broken C1-H4, C2-N3; formed N3-H4; barrier 69.9 ± 0.6 kcal/mol; ΔE +23.5 ± 0.6 kcal/mol

NC[C:2](SCCl)([CH3:1])[NH:3]N → NC/[C:2](SCCl)=[N:3]/N.[CH4:1] (loss of methane): broken C1-C2, N3-H4; formed C1-H4; barrier 103.3 ± 0.7 kcal/mol; ΔE +5.8 ± 0.6 kcal/mol

* * *

Nc1n[cH:2]cn[cH:1]1.S=C(Br)C[C:3]#[CH:4] → NC1=N[C@H:2]2C=N[C@@H:1]1[C:3](CC(=S)Br)=[CH:4]2 ([4+2] cycloaddition): formed C1-C3, C2-C4; barrier 26.1 ± 0.9 kcal/mol; ΔE -28.5 ± 0.9 kcal/mol

S=C(Br)C[C:3]#[CH:4].c1cn[cH:2]c([NH2:1])n1 → S=C(Br)C/[CH:3]=[CH:4]/[CH:2]1N=CC=NC1=[NH:1] (addition): broken N1-H5; formed C2-C4, H5-C3; barrier 39.1 ± 0.9 kcal/mol; ΔE -10.9 ± 0.9 kcal/mol

C#C[CH2:3]C(=S)Br.Nc1n[cH:2]cn[cH:1]1 → C#C[C@H:3](C(=S)Br)[C@H:2]1C=N[CH2:1]C(N)=N1 (addition): broken C3-H4; formed C1-H4, C2-C3; barrier 44.9 ± 2.4 kcal/mol; ΔE +0.7 ± 0.9 kcal/mol

N[c:1]1cn[cH:2]cn1.S=C(Br)CC#[CH:3] → N[C:1]1([C:3]#CCC(=S)Br)C=N[CH2:2]C=N1 (addition): broken C3-H4; formed C1-C3, C2-H4; barrier 50.5 ± 0.9 kcal/mol; ΔE +12.2 ± 0.9 kcal/mol

* * *

COCC[SiH2]c1cc[c:1]([CH3:2])[cH:3]c1 → COCC[SiH2]C1=C[C@H:3]2[C@@H:1](C=C1)[CH2:2]2 (rearrangement): broken C2-H4; formed C1-H4, C2-C3; barrier 88.0 ± 2.2 kcal/mol; ΔE +37.1 ± 0.8 kcal/mol

Cc1ccc([SiH2]C[CH2:1][O:2][CH3:3])cc1 → Cc1ccc([SiH2]C[CH:1]=[O:2])cc1.[CH4:3] (loss of methane): broken C1-H4, O2-C3; formed C3-H4; barrier 90.1 ± 2.2 kcal/mol; ΔE -3.3 ± 0.8 kcal/mol

* * *

CC1=[C:1](B[SH:2])[CH2:3]1 → CC(=[C:1]1B[S:2]1)[CH3:3] (rearrangement): broken C1-C3, S2-H4; formed C1-S2, C3-H4; barrier 33.4 ± 0.4 kcal/mol; ΔE -15.4 ± 0.4 kcal/mol

SB[C:2]1=C([CH3:1])[CH2:3]1 → SB[CH:2]1C(=[CH2:3])[CH2:1]1 (rearrangement): broken C1-H4, C2-C3; formed C1-C2, C2-H4; barrier 46.7 ± 0.4 kcal/mol; ΔE -6.3 ± 0.4 kcal/mol

CC1=[C:1]([BH:2][SH:3])C1 → CC1=[CH:1]C1.[BH:2]=[S:3] (fragmentation): broken C1-B2, S3-H4; formed C1-H4; barrier 55.1 ± 0.4 kcal/mol; ΔE +23.9 ± 0.4 kcal/mol

CC1=[C:1]([BH:2]S)[CH2:3]1 → CC(=[C:1]=[B:2]S)[CH3:3] (rearrangement): broken C1-C3, B2-H4; formed C3-H4; barrier 76.3 ± 2.1 kcal/mol; ΔE -1.2 ± 0.4 kcal/mol

SBC1=C([CH3:1])[CH2:2]1 → SBC1=[CH:2]C1=[CH2:1].[H:3][H:4] (loss of hydrogen): broken C1-H3, C2-H4; formed H3-H4; barrier 83.1 ± 0.4 kcal/mol; ΔE +44.0 ± 0.4 kcal/mol

* * *

C/[CH:4]=C/[NH:3][C:2]1(C#[CH:1])CC1 → C[CH:4](C=[NH:3])[CH:1]=C=[C:2]1CC1 ([3,3] sigmatropic shift): broken C2-N3; formed C1-C4; barrier 36.2 ± 0.6 kcal/mol; ΔE +1.8 ± 0.6 kcal/mol

C#CC1([NH:1]/C=[CH:2]/C)CC1 → C#CC1(/[N:1]=C/[CH2:2]C)CC1 ([1,3] hydrogen shift): broken N1-H3; formed C2-H3; barrier 65.7 ± 0.6 kcal/mol; ΔE -5.4 ± 0.6 kcal/mol

C/C=[CH:4]/N[C:3]1([C:2]#[CH:1])C[CH2:5]1 → C/C=[C:4]1/N[C:3]2=[C:2]([CH2:1]1)[CH2:5]C2 (rearrangement): broken C3-C5, C4-H6; formed C1-C4, C1-H6, C2-C5; barrier 72.5 ± 0.6 kcal/mol; ΔE -18.7 ± 0.6 kcal/mol

* * *

C=[C:1]=C(N)[N:2](C)[O:3]/C=[CH:4]/C → C=[C:1](/C(N)=[N:2]\C)[CH:4](C)C=[O:3] ([3,3] sigmatropic shift): broken N2-O3; formed C1-C4; barrier 12.3 ± 0.7 kcal/mol; ΔE -72.8 ± 0.7 kcal/mol

C=[C:1]=C(N)[N:2](C)[O:3]/C=C/C → C=[C:1](/C(N)=[N:2]\C)[O:3]/C=C/C ([1,3] shift of a group): broken N2-O3; formed C1-O3; barrier 20.3 ± 2.1 kcal/mol; ΔE -57.4 ± 0.7 kcal/mol

C=C=C(N)[N:1]([CH3:2])[O:3]/C=[CH:4]/C → C=C=C(N)[N:1]=[CH2:2].C[CH2:4]C=[O:3] (fragmentation): broken N1-O3, C2-H5; formed C4-H5; barrier 34.8 ± 0.7 kcal/mol; ΔE -27.6 ± 0.7 kcal/mol